Isomers by computed energy, kJ/mol (gas phase, no zero-point energy; best shapes found; machine-learned potential, ±2 kJ/mol)

CCC(C)(Br)C(=O)OC=O < CC(Br)(C=O)CCOC=O ≈ CC1(Br)CCOCOC1=O < C/C(Br)=C1/OCOC(C)O1
0, 36, 36, 129

---

CC1CCCOC1(C)C < CC(C)C(C)CCC=O < C=CCC(C)C(C)(C)O
0, 25, 53

---

C=CC(CF)C(=O)F < C[C@@H]1[C@@H](F)[C@H]1C(=O)F < FCC1=CCOC1F < C=C/C(CF)=C(/O)F ≈ C=C/C(CF)=C(\O)F
0, 19, 38, 73, 73

---

CB/N=C\B(O)O < OB(O)C1CBN1 < BN=C(C)B(O)O < C[BH2-][N+]#CB(O)O < C[BH-]1[NH+]=C1B(O)O
0, 13, 19, 70, 131